Calculated reaction energies (gas phase, no zero-point energy; reactants and products apart; closed-shell steps only; machine-learned potential)

reaction, reaction energy (kcal/mol)
CNC.O=C(F)Cc1cccs1>>CN(C)C(O)(F)Cc1cccs1  -9.8 ± 0.8
CNC.O=C(F)Cc1cccs1>>CN(C)C1(CC(=O)F)CC=CS1  -3.0 ± 0.8
CCCC(=O)F.CS>>CCCC(=O)SC.F  -4.1 ± 0.6
CCCC(=O)F.CS>>CCCC(F)(S)OC  +8.2 ± 0.6
CCCC(=O)F.CS>>CCCC(=O)S.CF  +11.2 ± 0.6
OC(S)Cl>>Cl.O=CS  +2.6 ± 0.3
OC(S)Cl>>Cl.OC=S  +3.5 ± 0.3
OC(S)Cl>>O.S=CCl  +12.3 ± 0.3
OC(S)Cl>>O=CCl.S  +5.8 ± 0.3
C/C=C(\C)C(C)N[SiH2]C>>C[C@@H]1[C@@H](C)N[Si@H](C)[C@H]1C  -22.3 ± 0.6
C/C=C(\C)C(C)N[SiH2]C>>C/C=C(\C)C(C)=N.C[SiH3]  +32.8 ± 0.6
C/C=C(\C)C(C)N[SiH2]C>>C.C/C=C(\C)C(C)N=[SiH2]  +50.3 ± 0.6
C/C=C(\C)C(C)N[SiH2]C>>CC[C@@]1(C)C[SiH2]N[C@@H]1C  -12.0 ± 0.6
C/C=C(\C)C(C)N[SiH2]C>>C[C@@H]1[C@@H](C)C[SiH2]N[C@@H]1C  -13.1 ± 0.6
CS(=O)(=O)CC(=O)F>>CS(=O)(O)=CC(=O)F  +28.4 ± 0.6
CS(=O)(=O)CC(=O)F>>CS(=O)(=O)C=C=O.F  +26.6 ± 0.6
CS(=O)(=O)CC(=O)F>>C=S(C)(=O)OC(=O)F  +43.1 ± 0.6
CS(=O)(=O)CC(=O)F>>C=S(=O)(O)CC(=O)F  +46.4 ± 0.6
CS(=O)(=O)CC(=O)F>>CS(=O)(=O)/C=C(\O)F  +11.8 ± 0.6
C=C(O)C(=S)C#CC1=CN1>>C=C=O.S=C=C=CC1=CN1  +21.5 ± 0.7
C=C(O)C(=S)C#CC1=CN1>>C=C(O)C(=S)C=C=C1C=N1  -19.3 ± 0.7
CC/C(C#N)=N/CN>>CCC(=C=N)/N=C/N  +16.5 ± 0.6
CC/C(C#N)=N/CN>>CCC(=C=N)/N=C\N  +16.1 ± 0.6
CC/C(C#N)=N/CN>>CCC1=NCNC1=N  -13.6 ± 0.6
CC/C(C#N)=N/CN>>C/C=C(\C#N)NCN  +1.2 ± 0.6
CC/C(C#N)=N/CN>>N=C1CC/C1=N/CN  +20.6 ± 0.6
COCC(=O)F>>COC=C=O.F  +40.5 ± 0.4
COCC(=O)F>>C=C(O)F.C=O  +29.8 ± 0.4
COCC(=O)F>>COCF.[C-]#[O+]  +11.1 ± 0.4
COCC(=O)F>>F.O=C1COC1  +27.3 ± 0.4
COCC(=O)F>>CO/C=C(/O)F  +26.1 ± 0.4
COCC(=O)F>>C.O=CC(=O)F  +7.0 ± 0.4